Lowest calculated barriers found (gas phase, electronic energies; products apart; closed-shell steps only; ±0.7 kcal/mol)

reaction, barrier, reaction energy (kcal/mol)
C[C@H]1C[C@H](F)[C@](O)(CO)C1>>C[C@H]1C=C[C@](O)(CO)C1.F,60.6,+13.5
C[C@H]1C[C@H](F)[C@](O)(CO)C1>>C[C@@H]1C=C(CO)[C@@H](F)C1.O,71.3,+15.0
C[C@H]1C[C@H](F)[C@](O)(CO)C1>>C[C@@H]1C/C(=C\O)[C@@H](F)C1.O,80.2,+11.7
C[C@H]1C[C@H](F)[C@](O)(CO)C1>>CC1CC(F)=C(CO)C1.O,80.8,+17.0
C[C@H]1C[C@H](F)[C@](O)(CO)C1>>CC(C)CC(F)C(=O)CO,83.8,+5.7
C[C@H]1C[C@H](F)[C@](O)(CO)C1>>C=O.C[C@@H]1C[C@H](O)[C@@H](F)C1,100.8,+24.8